Computed reactions, easiest found (electronic energies, gas phase; reactants and products apart)

reaction, reaction energy, barrier (kcal/mol)
COC1=C=CN2CC2O1 -> COC#C/C=N\CC=O | -21.9 ± 0.7 | 11.5 ± 0.7
COC1=C=CN2CC2O1 -> C#CC(=O)OC.C1=NC1 | -1.7 ± 0.7 | 23.2 ± 0.6
COC1=C=CN2CC2O1 -> C#C[C@@H](OC)O[C@@H]1C=N1 | 6.8 ± 0.7 | 49.2 ± 0.7
BO.C=CC=C=O -> O=C=CCCBO | -30.1 ± 0.5 | 15.6 ± 0.5
BO.C=CC=C=O -> O=C/C=C\CBO | -32.2 ± 0.5 | 18.3 ± 0.5
BO.C=CC=C=O -> BOC(=O)/C=C\C | -28.3 ± 0.5 | 28.7 ± 0.5
C=C=O.NN -> C=C(O)NN | -18.8 ± 0.3 | 24.1 ± 0.4
C=C=O.NN -> CC(=O)NN | -43.6 ± 0.3 | 35.3 ± 0.4
C=C=O.NN -> C#CO.NN | 33.6 ± 0.4 | 36.5 ± 0.3
C=COC.O=C=COC(F)(F)F -> COC(C)OC#COC(F)(F)F | 9.0 ± 0.9 | 37.4 ± 0.8
BC.CC(=O)NC=C=O -> CBO/C=C/NC(C)=O | -62.6 ± 0.6 | 6.6 ± 0.6
BC.CC(=O)NC=C=O -> C[BH2-]/[O+]=C/C=N/C(C)=O | -7.8 ± 0.6 | 59.1 ± 0.7
N.O=C=CCC(=O)O -> N/C(O)=C/CC(=O)O | -15.3 ± 0.6 | 24.5 ± 0.6
N.O=C=CCC(=O)O -> NC(=O)CCC(=O)O | -40.4 ± 0.6 | 36.8 ± 0.6
N.O=C=CCC(=O)O -> NC(O)(O)CC=C=O | 1.4 ± 0.6 | 38.5 ± 0.6
C#[N+][O-].COc1ccc(/C=C/N(C)C)cc1 -> COC1=CC=C(/C=C/N(C)C)[C@@H]2C=NO[C@H]12 | -14.8 ± 1.1 | 17.0 ± 1.2
CC(=O)/C=C/N(C)C.NO -> CN(C)/C=C/C(C)(O)[NH2+][O-] | 6.3 ± 0.7 | 11.2 ± 0.7
CC(=O)/C=C/N(C)C.NO -> CC(=O)C(CN(C)C)ON | -4.3 ± 0.7 | 58.4 ± 2.1